Computed reactions and their energies (gas phase, electronic energies; products apart; from a machine-learned potential, ±0.018 eV)

reaction, reaction energy (eV)
OC(=S)CCF -> O=C(S)CCF | -0.09
OC(=S)CCF -> C=CC(O)=S.F | 0.46
OC(=S)CCF -> O/C(S)=C\CF | 0.63
OC(=S)CCF -> O/C(S)=C/CF | 0.68
OC(=S)CCF -> CCF.O=C=S | -0.46
OC(=S)CCF -> C=C.OC(F)=S | 1.02
Nc1ccc(C(=S)CC=O)cc1 -> C=C(S)c1ccc(N)cc1.[C-]#[O+] | 0.25
Nc1ccc(C(=S)CC=O)cc1 -> N=C1C=CC(C(=S)CC=O)=CC1 | 1.25